Calculated start, saddle point and product (gas phase, electronic energies; machine-learned potential, ±0.7 kcal/mol)

CCO[C@@](C)(N)[C@H]1CCO1 → CC(=N)C1CCO1.CCO (loss of ethanol)

Start (Å)
C 0.5 -2.9 -0.1
C 0.6 -1.6 0.5
O 0.5 -0.6 -0.6
C 0.7 0.8 -0.3
C 1.8 1.1 0.6
N 1.0 1.4 -1.6
C -0.6 1.4 0.1
C -1.9 0.9 -0.6
C -2.4 0.6 0.9
O -1.1 0.9 1.4
H 1.3 -3.1 -0.8
H -0.5 -3.0 -0.6
H 0.5 -3.7 0.7
H 1.6 -1.5 1.0
H -0.1 -1.4 1.2
H 1.5 0.7 1.6
H 2.0 2.1 0.7
H 2.7 0.6 0.3
H 0.3 1.1 -2.3
H 1.9 1.1 -1.9
H -0.5 2.5 0.2
H -1.8 0.1 -1.2
H -2.5 1.7 -1.0
H -2.7 -0.5 1.0
H -3.1 1.2 1.3

Saddle point (Å), 52.9 kcal/mol above the start
C 1.3 -2.9 -0.6
C 0.3 -2.1 0.2
O -0.0 -0.9 -0.5
C 0.6 1.1 -0.3
C 1.7 0.8 0.7
N 0.8 1.0 -1.6
C -0.6 1.9 0.2
C -2.0 1.5 -0.3
C -2.2 1.1 1.2
O -0.9 1.6 1.6
H 2.2 -2.4 -0.7
H 0.9 -3.2 -1.6
H 1.5 -3.8 -0.0
H 0.7 -1.8 1.2
H -0.7 -2.6 0.3
H 1.3 0.4 1.6
H 2.2 1.7 0.9
H 2.4 0.1 0.3
H 0.1 1.3 -2.1
H 0.7 -0.2 -1.5
H -0.3 2.9 0.1
H -2.0 0.6 -1.0
H -2.6 2.3 -0.7
H -2.3 0.0 1.3
H -3.0 1.6 1.6

Product (Å), +10.6 kcal/mol from the start
C 0.9 -3.4 -0.8
C -0.1 -2.6 0.0
O -0.6 -1.4 -0.6
C 0.9 1.4 -0.2
C 1.9 1.1 0.8
N 1.0 1.0 -1.4
C -0.4 2.2 0.2
C -1.7 1.8 -0.3
C -2.0 1.3 1.1
O -0.7 1.8 1.6
H 1.8 -2.8 -1.0
H 0.4 -3.7 -1.7
H 1.2 -4.2 -0.3
H 0.4 -2.3 1.0
H -1.0 -3.2 0.3
H 1.5 0.5 1.6
H 2.2 2.1 1.3
H 2.8 0.6 0.3
H 0.2 1.3 -2.0
H 0.2 -0.9 -0.9
H -0.1 3.3 0.2
H -1.7 0.9 -1.0
H -2.3 2.6 -0.7
H -2.1 0.3 1.3
H -2.8 1.9 1.6

Bond lengths, start to saddle to product (Å; atoms in order): O3–C4 1.43, 2.07, 3.23; N6–H20 1.01, 1.20, 2.17; O3–H20 2.53, 1.36, 0.96